Calculated reaction energies (electronic energies, gas phase; closed-shell steps only; ±0.6 kcal/mol)

reaction, reaction energy (kcal/mol)
C[C@H]1[C@H](F)[C@@]1(C)CC=O >> C=C(CC=O)C(F)CC  -8.9
C[C@H]1[C@H](F)[C@@]1(C)CC=O >> C=CC(C)(CF)CC=O  -6.0
C[C@H]1[C@H](F)[C@@]1(C)CC=O >> C/C(=C/C=O)C(C)CF  -8.4